[1,4] shift of a group, calculated barrier (gas phase, electronic energies; closed-shell steps only; machine-learned potential)

barrier in kcal/mol
- CC1C2=C1N2N → C/C=C1\[C-]2[NH2+]N12: 3.0 ± 0.4
- CON1C(F)=NSC1N → COS1=NC(F)=NC1N: 31.3 ± 2.1
- C=C(F)C(S)OC#CCC → C=C(F)/C=[O+]\[C-]=C(/S)CC: 42.8 ± 0.7
- FCC(F)=C=S → C=C(F)[C]SF: 62.1 ± 0.5